Loss of acetaldehyde: 5 computed examples (gas phase, electronic energies; products apart; closed-shell steps only; ±0.6 kcal/mol)

(barrier, reaction energy; kcal/mol)
CCONC(=S)CC>>CC=O.CCC(=N)S  39.1  -20.9
CCOS/C=N\CO>>CC=O.OCNC=S  52.8  -15.9
CCON1C=CC1(C)Br>>CC1(Br)CC=N1.CC=O  37.4  -31.7
C=COC(C)(Cl)Cl>>C=C(Cl)Cl.CC=O  56.2  12.7
CCOC(C)=C=CBr>>CC#CCBr.CC=O  51.6  7.8